Substituent effects on [R][SiH2]Cl with ozone (addition), calculated (electronic energies, gas phase; relative to separate molecules; lowest routes found)

R = hydroxy: O=[O+][O-].O[SiH2]Cl → OOO[SiH](O)Cl

| R | barrier (kcal/mol) | reaction energy (kcal/mol) |
|---|---|---|
| cyano | 15 ± 1 | -78 ± 1 |
| carboxy | 15 ± 1 | -79 ± 1 |
| cyclobutyl | 15 ± 2 | -80 ± 1 |
| isopropenyl | 15 ± 1 | -80 ± 1 |
| isopropyl | 16 ± 1 | -80 ± 1 |
| ethynyl | 16 ± 1 | -79 ± 1 |
| hydroxy | 16 ± 1 | -83 ± 1 |
| carbamoyl | 17 ± 1 | -83 ± 1 |
| 2-hydroxyethyl | 17 ± 1 | -80 ± 1 |
| acetoxy | 17 ± 1 | -80 ± 1 |
| amino | 17 ± 1 | -81 ± 1 |